Calculated reaction path (gas phase, electronic energies; ±0.5 kcal/mol)

NC[C@@]1(O)CC[C@]1(N)N=O → NCC(=O)CC/C(N)=N\O

Reactant (Å):
N -0.8 0.3 2.2
C -0.2 -0.8 1.5
C 0.6 -0.2 0.3
O 1.6 0.6 0.8
C 1.0 -1.2 -0.8
C 0.5 -0.2 -1.9
C -0.4 0.5 -0.8
N -1.7 -0.0 -0.8
N -0.4 2.0 -0.8
O 0.7 2.5 -1.0
H -1.3 -0.1 3.0
H -0.2 1.0 2.5
H -0.9 -1.5 1.1
H 0.6 -1.3 2.1
H 1.9 1.2 0.1
H 2.1 -1.4 -0.8
H 0.5 -2.1 -0.8
H 1.3 0.5 -2.2
H -0.1 -0.6 -2.7
H -2.2 0.3 -1.6
H -2.2 0.3 0.1

Transition state (Å), 12.6 kcal/mol above it:
N -0.7 0.3 2.3
C -0.1 -0.8 1.5
C 0.7 -0.2 0.4
O 1.6 0.7 0.7
C 1.1 -1.1 -0.8
C 0.5 -0.2 -1.9
C -0.5 0.6 -1.0
N -1.8 -0.0 -0.9
N -0.4 1.9 -0.6
O 0.8 2.4 -0.7
H -1.0 -0.1 3.2
H 0.1 0.9 2.6
H -1.0 -1.3 1.1
H 0.5 -1.5 2.0
H 1.5 1.5 0.1
H 2.1 -1.3 -0.9
H 0.5 -2.0 -0.8
H 1.2 0.6 -2.2
H -0.0 -0.6 -2.7
H -2.2 -0.2 -1.8
H -2.4 0.6 -0.3

Product (Å), at -29.4 kcal/mol:
N 0.6 -0.4 3.3
C 0.4 -1.1 2.1
C 0.6 -0.3 0.9
O 1.0 0.9 0.9
C 0.3 -1.0 -0.5
C 0.3 -0.0 -1.7
C -0.8 0.9 -1.7
N -2.1 0.3 -2.0
N -0.8 2.2 -1.5
O 0.4 2.7 -1.1
H 1.2 -0.9 3.9
H 1.1 0.5 3.1
H -0.6 -1.5 2.0
H 1.1 -2.0 2.0
H 0.7 2.2 -0.4
H 1.0 -1.8 -0.6
H -0.7 -1.4 -0.4
H 1.3 0.6 -1.7
H 0.3 -0.6 -2.6
H -2.0 -0.3 -2.8
H -2.8 1.0 -2.1

Changing bonds at start, saddle and product (Å; atoms numbered as listed): C3–C7 1.59, 2.00, 3.17; O4–H15 0.96, 1.05, 1.88; O10–H15 2.02, 1.42, 0.97


C=CC(C)(N)OO → C=CC(C)=N.OO

Reactant (Å):
C 0.6 -0.7 1.8
C 1.0 -0.4 0.6
C 0.0 0.0 -0.5
C -1.4 -0.3 -0.3
N 0.5 -0.6 -1.7
O 0.2 1.4 -0.8
O -0.3 2.2 0.4
H -0.4 -0.7 2.1
H 1.3 -0.9 2.6
H 2.0 -0.3 0.3
H -1.5 -1.4 -0.1
H -1.8 0.2 0.5
H -2.0 -0.0 -1.2
H -0.1 -0.3 -2.5
H 1.5 -0.4 -1.9
H 0.4 2.2 0.9

Transition state (Å), 46.0 kcal/mol above it:
C 0.2 -0.9 1.9
C 0.7 -0.6 0.7
C -0.2 -0.5 -0.4
C -1.7 -0.7 -0.3
N 0.4 -0.3 -1.6
O 0.7 1.7 -0.6
O 1.2 3.0 -0.2
H -0.8 -1.0 2.1
H 0.9 -1.0 2.8
H 1.7 -0.4 0.5
H -1.8 -1.7 -0.1
H -2.1 -0.1 0.5
H -2.2 -0.4 -1.3
H -0.3 -0.2 -2.4
H 1.1 0.5 -1.5
H 2.0 2.7 0.3

Product (Å), at 6.3 kcal/mol:
C -0.3 -0.9 2.2
C 0.1 -0.2 1.1
C -0.6 -0.2 -0.2
C -1.9 -1.0 -0.3
N -0.2 0.6 -1.1
O 2.1 2.2 -0.7
O 3.0 1.8 -1.8
H -1.2 -1.5 2.2
H 0.3 -0.9 3.1
H 1.0 0.5 1.1
H -1.6 -2.1 -0.2
H -2.6 -0.8 0.4
H -2.3 -0.9 -1.3
H -0.7 0.5 -1.9
H 1.3 1.7 -0.9
H 3.6 1.3 -1.4

Bond lengths, start to saddle to product (Å; atoms in order): C3–O6 1.46, 2.34, 3.66; N5–H15 1.01, 1.08, 1.84; O6–H15 2.49, 1.54, 0.98


N=C=CC(O)CO → C#CN.O=CCO

Reactant (Å):
N -0.8 -2.3 -2.0
C -0.1 -1.6 -1.3
C 0.5 -0.8 -0.4
C 0.2 0.6 -0.2
O -1.0 1.0 -1.0
C -0.0 0.9 1.2
O 1.2 0.6 1.9
H -0.5 -2.3 -3.0
H 1.3 -1.3 0.2
H 1.0 1.2 -0.6
H -1.7 0.4 -0.8
H -0.3 2.0 1.3
H -0.9 0.3 1.6
H 1.1 0.8 2.8

Transition state (Å), 44.3 kcal/mol above it:
N -1.0 -1.5 -1.8
C 0.0 -1.6 -1.1
C 0.8 -1.1 -0.3
C 0.1 0.7 -0.3
O -1.0 0.8 -1.0
C -0.1 0.8 1.2
O 1.1 0.6 1.9
H -0.9 -1.6 -2.8
H 1.5 -1.3 0.5
H 1.0 1.2 -0.7
H -1.3 -0.4 -1.5
H -0.5 1.8 1.4
H -0.9 0.1 1.5
H 1.1 1.0 2.7

Product (Å), at 23.2 kcal/mol:
N -1.2 -1.6 -1.5
C 0.0 -1.8 -0.9
C 1.1 -1.9 -0.2
C 0.1 1.3 -0.4
O -0.7 1.3 -1.2
C -0.2 1.1 1.1
O 1.0 1.2 1.8
H -1.3 -2.2 -2.3
H 2.0 -2.0 0.3
H 1.2 1.5 -0.6
H -1.4 -0.7 -1.7
H -0.9 1.9 1.4
H -0.7 0.1 1.2
H 0.9 1.0 2.7

Bond lengths, start to saddle to product (Å; atoms in order): C3–C4 1.51, 1.95, 3.34; O5–H11 0.96, 1.36, 2.11; N1–H11 3.07, 1.17, 1.01